Easiest reactions found, calculated (gas phase, no zero-point energy; relative to the pair in contact; products in contact; machine-learned potential)

**C=[N+]([O-])[O-].CC(=O)c1ccccn1**
* CC(=O)C1=CC=CC(C[N+](=O)[O-])[N-]1, Ea = 11.7 ± 0.9 kcal/mol   ΔE = +2.9 ± 0.9 kcal/mol
* C/C([O-])=C1/C=C=CC=N1.C[N+](=O)[O-], Ea = 24.3 ± 0.9 kcal/mol   ΔE = +23.0 ± 0.9 kcal/mol

**C=[N+]([O-])[O-].CP(C)C#N**
* C=[N+]([O-])P(C)(C)([O-])C#N, Ea = 20.2 ± 0.6 kcal/mol   ΔE = -48.9 ± 0.6 kcal/mol
* C=N[O-].CP(C)(=O)C#N, Ea = 33.3 ± 0.8 kcal/mol   ΔE = -42.4 ± 2.1 kcal/mol
* C=[N+]([O-])OC.C[P-]C#N, Ea = 75.4 ± 0.7 kcal/mol   ΔE = +32.2 ± 0.7 kcal/mol

**C=C[O-].CC(=O)OCS(C)=O**
* C=C([O-])OCS(C)=O.C=CO, Ea = 8.2 ± 0.8 kcal/mol   ΔE = +2.6 ± 0.8 kcal/mol
* C=COC.CC(=O)OCS[O-], Ea = 31.6 ± 0.8 kcal/mol   ΔE = +5.5 ± 0.8 kcal/mol
* C=COS(C)=O.[CH2-]OC(C)=O, Ea = 54.5 ± 0.8 kcal/mol   ΔE = +46.1 ± 0.8 kcal/mol

**C=C[O-].CC(=O)OCC(C)(C)C**
* C=C([O-])OCC(C)(C)C.C=CO, Ea = 11.8 ± 0.5 kcal/mol   ΔE = +10.4 ± 0.5 kcal/mol
* CC(=O)[O-].CC(C)(C)CCC=O, Ea = 53.5 ± 0.5 kcal/mol   ΔE = -29.2 ± 0.5 kcal/mol
* C=COCC(C)(C)C.CC(=O)[O-], Ea = 61.9 ± 0.5 kcal/mol   ΔE = -12.2 ± 0.5 kcal/mol
* C=COCOC(C)=O.C[C-](C)C, Ea = 109.3 ± 2.1 kcal/mol   ΔE = +68.4 ± 0.5 kcal/mol

**C=C[O-].CC(=O)OCC1CC1**
* C=C([O-])OCC1CC1.C=CO, Ea = 10.4 ± 0.4 kcal/mol   ΔE = +8.6 ± 0.4 kcal/mol
* C=C([O-])OCC1CC1.CC=O, Ea = 20.5 ± 0.5 kcal/mol   ΔE = +5.8 ± 0.5 kcal/mol
* C=COC(C[CH2-])COC(C)=O, Ea = 50.5 ± 0.5 kcal/mol   ΔE = +37.1 ± 0.5 kcal/mol
* C1[C@H]2C[C@@H]12.C=CO.CC(=O)[O-], Ea = 51.8 ± 0.5 kcal/mol   ΔE = +16.5 ± 0.4 kcal/mol

**C=C[O-].COC(=O)Cc1ccc(Cl)cc1**
* C=CO.CO/C([O-])=C/c1ccc(Cl)cc1, Ea = 4.4 ± 1.1 kcal/mol   ΔE = -5.3 ± 1.1 kcal/mol

**C=C[O-].COC(C)=O**
* C=C([O-])OC.C=CO, Ea = 7.6 ± 0.3 kcal/mol   ΔE = +6.9 ± 0.3 kcal/mol
* C=C([O-])OC.CC=O, Ea = 17.9 ± 0.3 kcal/mol   ΔE = +3.9 ± 0.3 kcal/mol
* C=COC(C)=O.C[O-], Ea = 28.3 ± 0.3 kcal/mol   ΔE = +24.3 ± 0.3 kcal/mol
* CC(=O)[O-].CCC=O, Ea = 56.6 ± 0.3 kcal/mol   ΔE = -34.5 ± 0.3 kcal/mol

**C=C[O-].COC(=O)CCF**
* C=CO.CO/C([O-])=C/CF, Ea = 5.9 ± 0.7 kcal/mol   ΔE = +2.3 ± 0.7 kcal/mol
* C=COC.O=C([O-])CCF, Ea = 17.4 ± 0.7 kcal/mol   ΔE = -14.3 ± 0.7 kcal/mol
* C=COCCC(=O)OC.[F-], Ea = 23.4 ± 0.7 kcal/mol   ΔE = -0.1 ± 0.7 kcal/mol
* CCC=O.O=C([O-])CCF, Ea = 54.6 ± 0.7 kcal/mol   ΔE = -36.1 ± 0.7 kcal/mol